Calculated reactions, lowest barriers found (gas phase, electronic energies; products apart; closed-shell steps only; machine-learned potential)

NC1(CO)CCN1
1. N=C(CO)CCN; barrier 40.2 ± 0.5 kcal/mol, ΔE -11.2 ± 0.5 kcal/mol
2. N.OCC1=NCC1; barrier 58.3 ± 0.5 kcal/mol, ΔE +14.5 ± 0.5 kcal/mol
3. N.OCC1=CCN1; barrier 76.5 ± 0.5 kcal/mol, ΔE +25.9 ± 0.5 kcal/mol
4. CCNC(=N)CO; barrier 87.4 ± 0.5 kcal/mol, ΔE -17.2 ± 0.5 kcal/mol
C=C=NOC(C)=C=CC
1. C/C=C(\CC#N)C(C)=O; barrier 6.0 ± 0.7 kcal/mol, ΔE -98.8 ± 0.6 kcal/mol
C=C(N)C(=O)C(=C)C(=O)S
1. C=C1C(=O)SC(C)(N)C1=O; barrier 29.1 ± 0.7 kcal/mol, ΔE -17.8 ± 0.7 kcal/mol
2. C=C(N)C(=O)C(=C)C(O)=S; barrier 32.3 ± 0.7 kcal/mol, ΔE +0.8 ± 0.7 kcal/mol
3. C=C1C(=O)C(C)(N)OC1=S; barrier 32.9 ± 0.7 kcal/mol, ΔE -8.7 ± 0.7 kcal/mol
4. C=C1NC(O)(S)C(=C)C1=O; barrier 44.5 ± 0.7 kcal/mol, ΔE +2.9 ± 0.7 kcal/mol
5. C=CC(=O)C(=C)N.O=C=S; barrier 63.6 ± 0.7 kcal/mol, ΔE -5.9 ± 0.7 kcal/mol
6. C=C1C(=O)C(N)COC1=S; barrier 67.6 ± 0.8 kcal/mol, ΔE +0.6 ± 0.7 kcal/mol
CCC(F)(F)C1=CCNCC1
1. C=CC(=C)C(F)(F)CC.C=N; barrier 56.3 ± 0.8 kcal/mol, ΔE +37.1 ± 0.8 kcal/mol
2. CCC(F)(F)C1=CC[NH2+]C[CH-]1; barrier 66.0 ± 0.8 kcal/mol, ΔE +52.4 ± 0.8 kcal/mol
3. C=C(/C=C\NC)C(F)(F)CC; barrier 102.3 ± 2.1 kcal/mol, ΔE +15.4 ± 0.8 kcal/mol
4. C=NC/C=C(\C)C(F)(F)CC; barrier 108.6 ± 0.8 kcal/mol, ΔE +17.8 ± 0.8 kcal/mol
5. C=NCCC(=C)C(F)(F)CC; barrier 110.9 ± 0.8 kcal/mol, ΔE +17.8 ± 0.8 kcal/mol